Isomers by computed energy, kcal/mol (gas phase, electronic energies; best shapes found; machine-learned potential, ±0.7 kcal/mol)

CC1=CSC(Cl)C(C)=C1C  0
CC1=C(C)[C@]2(Cl)S[C@@H]2[C@@H]1C  3
CC1=C(C)C(C)=C(Cl)SC1  3
C=C1CSC(Cl)C(C)=C1C  5
C=C(C)/C(C)=C(/C)C(=S)Cl  22
CC1=C(C)C(C)C(Cl)=[S+][CH-]1  30